Substituent effects on [R]NC(=O)NN(C)C ([1,3] hydrogen shift), computed (electronic energies, gas phase; closed-shell steps only; lowest routes found; machine-learned potential, ±0.03 eV)

R = carboxy: CN(C)NC(=O)NC(=O)O → CN(C)N/C(O)=N\C(=O)O

| R | barrier relative to R = H (eV) | reaction energy (eV) |
|---|---|---|
| methylsulfonyl | -0.50 | 0.31 |
| carboxy | -0.34 | 0.61 |
| mercapto | -0.32 | 0.65 |
| methoxy | -0.25 | 0.37 |
| cyclopropyl | -0.20 | 0.74 |
| H | 0.00 | 0.68 |
(R = H: 2.22 eV)